Calculated reactions (electronic energies, gas phase; relative to separate molecules; from a machine-learned potential)

reactant: CO/[N:3]=C(\Br)[SH:4].OBCO[CH:2]=[CH2:1]
product: CO[N:3](C(Br)=[S:4])[CH:2](OCBO)[CH3:1]
bonds: broken S4–H5; formed C1–H5, C2–N3
barrier: 14.2 ± 0.8 kcal/mol

reactant: CO/N=C(\Br)[SH:3].OBCO[CH:2]=[CH2:1]
product: CO/N=C(\Br)[S:3][CH:2](OCBO)[CH3:1]
bonds: broken S3–H4; formed C1–H4, C2–S3
barrier: 21.9 ± 0.9 kcal/mol

reactant: C=COC[BH:1]O.C[O:2]/[N:3]=C(/S)Br
product: C=COC[B:1](O)[O:2]C.SC(Br)=[NH:3]
bonds: broken B1–H4, O2–N3; formed B1–O2, H4–N3
barrier: 52.2 ± 1.0 kcal/mol

reactant: C=COC[BH:1]O.S/C(Br)=N/[O:3][CH3:2]
product: C=COC[B:1](O)[O:3]/N=C(/S)Br.[CH4:2]
bonds: broken B1–H4, C2–O3; formed B1–O3, H4–C2
barrier: 62.1 ± 0.9 kcal/mol

---

reactant: CS(=O)(=O)[c:1]1cnc[nH:2]1
product: CS(=O)(=O)[CH:1]1C=NC=[N:2]1
bonds: broken N2–H3; formed C1–H3
barrier: 54.5 ± 0.7 kcal/mol

reactant: O=S(c1cnc[nH]1)([CH3:1])=[O:2]
product: O=S(c1cnc[nH]1)(=[CH2:1])[OH:2]
bonds: broken C1–H3; formed O2–H3
barrier: 64.4 ± 0.6 kcal/mol

reactant: O=[S:2](=O)(c1cn[cH:1][nH]1)[CH3:3]
product: O=[S:2](=O)=C1C=N[CH:1]([CH3:3])N1
bonds: broken S2–C3; formed C1–C3
barrier: 79.9 ± 2.1 kcal/mol

---

reactant: C1CN([C:2]#[CH:1])CC1[OH:3]
product: C1CN2CC1[O:3][C:2]2=[CH2:1]
bonds: broken O3–H4; formed C1–H4, C2–O3
barrier: 50.7 ± 0.6 kcal/mol

reactant: OC1CCN(C#[CH:1])[CH2:2]1
product: OC1CC[N+]([C-]=[CH2:1])=[CH:2]1
bonds: broken C2–H3; formed C1–H3
barrier: 59.6 ± 0.6 kcal/mol

reactant: OC1C[N:2](C#[CH:1])[CH2:3][CH2:4]1
product: OC(C[N:2]=C=[CH2:1])[CH:4]=[CH2:3]
bonds: broken N2–C3, C4–H5; formed C1–H5
barrier: 65.2 ± 0.6 kcal/mol

reactant: C#CN1CC[CH:1]([OH:2])[CH2:3]1
product: C#CN1CC[CH:1]=[CH:3]1.[OH2:2]
bonds: broken C1–O2, C3–H4; formed O2–H4
barrier: 76.9 ± 0.6 kcal/mol

reactant: C#CN1C[CH2:1][CH:2]([OH:3])C1
product: C#CN(C[CH3:1])C[CH:2]=[O:3]
bonds: broken C1–C2, O3–H4; formed C1–H4
barrier: 86.7 ± 0.6 kcal/mol

reactant: C#CN1CC[CH:1]([OH:2])[CH2:3]1
product: C#CN(CC[CH:1]=[O:2])[CH3:3]
bonds: broken C1–C3, O2–H4; formed C3–H4
barrier: 88.3 ± 0.6 kcal/mol

---

reactant: CN(N)[C@@H]([N:2]=[CH2:1])[Si@@H:3](C)N
product: CN(N)[C@H]1[N:2]([CH3:1])[Si@:3]1(C)N
bonds: broken Si3–H4; formed C1–H4, N2–Si3
barrier: 39.6 ± 0.6 kcal/mol

reactant: C[Si@@H](N)[C@H:2](N=[CH2:1])[N:3](C)[NH2:4]
product: C[N:3]=[NH:4].C[SiH](N)/[CH:2]=N/[CH3:1]
bonds: broken C2–N3, N4–H5; formed C1–H5
barrier: 43.6 ± 0.7 kcal/mol